Easiest reactions found, calculated (electronic energies, gas phase; products apart; closed-shell steps only; from a machine-learned potential)

reaction, reaction energy, barrier (eV)
CC[C@H](C)[C@@H]1CC(=N)[C@@H]1C -> CC[C@@H](CC#N)[C@@H](C)CC | -0.87 ± 0.03 | 3.61 ± 0.03
CN(C)C=S -> C/N=C/SC | 0.25 ± 0.02 | 2.90 ± 0.02
CN(C)C=S -> C/N=C(/C)S | 0.06 ± 0.02 | 3.26 ± 0.02
CN(C)C=S -> [CH2-]/[N+](C)=C/S | 1.98 ± 0.02 | 3.48 ± 0.02
CN(C)C=S -> C=NC.C=S | 1.73 ± 0.02 | 3.80 ± 0.02
CN(C)C=S -> C=NC.[CH]S | 3.78 ± 0.02 | 4.32 ± 0.02